Calculated reactions, lowest barriers found (gas phase, no zero-point energy; products apart; ±0.02 eV)

From N[C@H]1NC(=O)[C@H]1CCl

| product | reaction energy (eV) | barrier (eV) | kind |
|---|---|---|---|
| N=CN.O=C=CCCl | 1.23 | 1.90 | retro-[2+2] cycloaddition |
| [NH3+][C@H]1N=C([O-])[C@H]1CCl | 1.61 | 2.26 | [1,3] hydrogen shift |
| N[C@H]1N=C(O)[C@H]1CCl | 0.68 | 2.82 | [1,3] hydrogen shift |